Isomers, calculated energies in kcal/mol (gas phase, electronic energies; best shapes found; machine-learned potential)

C=C(O)ONC(=O)C(C)(O)Cl < C=C1ON[C@](O)([C@](C)(O)Cl)O1 < C=C(ON)OC(=O)C(C)(O)Cl
0.0, 3.1 ± 0.8, 4.2 ± 0.8

---

O=C=C/N=C1\C=CC1 < C=CC=C=NC=C=O < O=C=C=NC1=CCC1 < O=C1C=NC2=CC1C2 < O=C=CNC1=CC=C1 < O=C/C=N\C1=C=CC1
0.0, 1.9 ± 0.6, 21.6 ± 0.6, 29.5 ± 0.6, 41.8 ± 0.6, 62.1 ± 2.1

---

OCO[C@H]1SC[C@@H](O)C1=S < CSC(OCO)C(=S)C=O < OCO[C@H]1SC[C@H]2O[C@]21S < OCOCC(O)C(=S)C=S < OCO[C][C@@]1(S)SC[C@H]1O
0.0, 13.9 ± 0.7, 16.7 ± 0.7, 19.6 ± 0.7, 57.6 ± 0.7

---

C/C(O)=C1/NSCC1C < C=C(C)/C(NS)=C(\C)O < C=C(O)C(NS)=C(C)C < C=C(C)C([NH2+][S-])C(C)=O
0.0, 15.0 ± 0.7, 19.0 ± 0.7, 20.3 ± 0.7

---

CCC1C(C)=C1/C(F)=N\O < CCCC1=C(/C(F)=N\O)C1 < CCCC(C)=C=C(F)N=O
0.0, 2.5 ± 0.7, 3.2 ± 0.7

---

N=C(F)C(C=O)CN < NCC1CON=C1F < C/C(CN)=C(/F)N=O < C=C(CN)C(F)N=O < NCC1=C(F)[N-][OH+]C1
0.0, 36.2 ± 0.6, 56.2 ± 0.6, 61.2 ± 0.6, 94.2 ± 0.6